Computed reactions and their energies (gas phase, no zero-point energy; ±0.6 kcal/mol)

From FC(=S)OC1=C2NC21
  N=Cc1[c-][s+]c(F)o1   energy change -43.0 kcal/mol
  O=C1[C@@H]2N[C@]12C(F)=S   energy change -37.8 kcal/mol  ([1,3] shift of a group)